Lowest calculated barriers found (gas phase, no zero-point energy; reactants and products apart; closed-shell steps only)

From C=C1CCCC(C)(C)S1

| product | barrier (kcal/mol) | reaction energy (kcal/mol) |
|---|---|---|
| C=C(C)CCCC(C)=S | 52.7 ± 0.6 | 17.0 ± 0.6 |
| CC(=S)CCC=C(C)C | 61.4 ± 0.6 | 16.4 ± 0.6 |
| C=C(C)CCCC(=C)S | 73.7 ± 0.6 | 22.0 ± 0.6 |
| C=C1[CH-]CCC(C)(C)[SH+]1 | 82.0 ± 0.6 | 75.3 ± 0.6 |
| C[C@]12CCC[C@@H](CC1)S2 | 115.7 ± 0.6 | 74.6 ± 0.6 |

From Cc1[n-]nnc1[S+](C)CC(=O)O

| product | barrier (kcal/mol) | reaction energy (kcal/mol) |
|---|---|---|
| CC1=C=N1.CSCC(=O)O.N#N | 70.9 ± 2.2 | 19.7 ± 0.9 |

From Cl[C-]1C2O[S+]12.O=C1SCC1=S

| product | barrier (kcal/mol) | reaction energy (kcal/mol) |
|---|---|---|
| O=C1SCC12S[S+]2/C(Cl)=C\[O-] | -3.0 ± 0.8 | -24.2 ± 0.8 |
| Cl[C@]12OC3=C(CS3)S[C@H]1OS2 | 18.7 ± 0.8 | -10.9 ± 0.8 |
| Cl[C@]12SO[C@H]1OC1=C(CS1)S2 | 22.0 ± 0.8 | -13.6 ± 0.8 |
| O=C1SC=C1SC1(Cl)COS1 | 33.0 ± 0.8 | -15.1 ± 0.8 |